Easiest reactions found, calculated (electronic energies, gas phase; closed-shell steps only; machine-learned potential, ±0.7 kcal/mol)

product, reaction energy, barrier (kcal/mol)

Cc1ccc(CBr)cc1
C=C1C=CC(C)(Br)C=C1	24.8	58.4
CC1C=CC(=CBr)C=C1	28.8	98.2
CC1=C=CC(CBr)=CC1	74.8	109.2